Addition: 6 computed examples (electronic energies, gas phase; relative to separate molecules; closed-shell steps only)

barrier, reaction energy in kcal/mol
- NC(F)N=O.O=c1oocc1[SiH3] → NC(F)NO[SiH2]c1cooc1=O: 25 ± 1, -61 ± 1
- CC(=O)C(=O)P.O=CN=O → CC(=O)C(=O)PC(O)N=O: 37 ± 2, -22 ± 2
- C#CCC(C)S.C=C(Cl)CC=N → C=C(Cl)/C=C/NC(=C)CC(C)S: 39 ± 1, -39 ± 1
- CP1CC=C1N.FC1=C(S)CC1 → CP1C[C@@H]([C@@]2(S)CC[C@@H]2F)C1=N: 40 ± 1, -31 ± 1
- CC(=S)/N=C\Br.C[C@@H]1S[C@@H]2CN12 → C/C(=N/CBr)S[C@@H]1[C@H]2S[C@@H](C)N12: 50 ± 1, -18 ± 1
- C=C(C)[SiH2]O.P[C@@H]1C[C@@H]2O[C@H]12 → C[C@H](C[C@]12C[C@@H](P)[C@H]1O2)[SiH2]O: 88 ± 1, -26 ± 1